Hydrogen transfer between molecules, calculated (electronic energies, gas phase; relative to separate molecules; products in contact)

(barrier, reaction energy; eV)
- C=C(C)N=O.C=NC/C=N\O → C=C(C)N[O-].C=NCC=[N+]=O: 1.33 ± 0.03, 0.83 ± 0.03
- OC1=CC/1=N/P.PN=C=CS → OC1=CC/1=[NH+]/P.PN=C=C[S-]: 0.06 ± 0.03, 0.01 ± 0.03
- C/C=C(\C)N=S.O=NPC=S → C=C/C(C)=N\[S-].O=[NH+]PC=S: 1.10 ± 0.09, -0.17 ± 0.09
- C=C=O.[CH2-][S+](C)C → C#C[O-].C[S+](C)C: 0.52 ± 0.02, 0.04 ± 0.02